Calculated reactions and barriers (gas phase, no zero-point energy)

CC(C(=C=N)[SH:2])=[O:1] → C/C(=C(\C#[NH+])[S-:2])[OH:1] ([1,4] hydrogen shift): broken S2–H3; formed O1–H3; barrier 58 ± 2 kJ/mol   ΔE 55 ± 2 kJ/mol

CC(=O)C(=C=[NH:2])[SH:1] → CC(=O)C(=C=[NH2+:2])[S-:1] ([1,4] hydrogen shift): broken S1–H3; formed N2–H3; barrier 204 ± 2 kJ/mol   ΔE 105 ± 2 kJ/mol

CC(=O)C([SH:1])=[C:2]=N → CC(=O)C(=[S:1])[CH:2]=N ([1,3] hydrogen shift): broken S1–H3; formed C2–H3; barrier 243 ± 9 kJ/mol   ΔE -8 ± 2 kJ/mol

N=[C:2]=C(S)C(=O)[CH3:1] → N=[CH:2]C(=[SH+])C([O-])=[CH2:1] ([1,4] hydrogen shift): broken C1–H3; formed C2–H3; barrier 245 ± 9 kJ/mol   ΔE 142 ± 9 kJ/mol